Calculated reaction path (gas phase, electronic energies; from a machine-learned potential, ±0.06 eV)

C[C@H]1C[C@@]1(N)OC/C=N\O → CCCC(=N)OC/C=N\O

Reactant (Å):
C 2.48 1.19 0.55
C 2.07 0.25 -0.55
C 1.51 -1.13 -0.19
C 0.63 -0.09 -0.81
N 0.12 -0.32 -2.13
O -0.28 0.58 -0.00
C -1.45 -0.18 0.28
C -2.42 0.76 0.90
N -3.51 0.44 1.47
O -3.69 -0.95 1.43
H 2.49 2.22 0.20
H 3.47 0.95 0.92
H 1.78 1.13 1.39
H 2.68 0.27 -1.44
H 1.80 -1.99 -0.77
H 1.37 -1.31 0.87
H 0.67 -1.01 -2.62
H 0.12 0.55 -2.66
H -1.86 -0.61 -0.64
H -1.23 -1.00 0.96
H -2.21 1.82 0.88
H -4.52 -1.06 1.90

Transition state (Å), 2.47 eV above it:
C 2.61 1.82 -0.17
C 2.52 0.39 -0.62
C 1.34 -0.37 -0.21
C 0.08 0.19 -0.91
N 0.30 1.07 -1.88
O -1.15 0.26 -0.39
C -1.57 -0.88 0.37
C -2.61 -0.39 1.32
N -3.47 -1.11 1.92
O -3.30 -2.46 1.57
H 2.01 2.52 -0.79
H 3.64 2.17 -0.20
H 2.24 1.96 0.85
H 3.40 -0.15 -0.90
H 1.41 -1.44 -0.44
H 1.09 -0.27 0.86
H -0.46 1.35 -2.47
H 1.30 1.02 -2.16
H -1.97 -1.64 -0.29
H -0.73 -1.31 0.91
H -2.65 0.67 1.54
H -4.02 -2.89 2.04

Product (Å), at -0.81 eV:
C 2.91 1.56 -0.28
C 2.38 0.26 -0.86
C 1.01 -0.13 -0.31
C -0.11 0.72 -0.84
N 0.07 1.60 -1.73
O -1.36 0.51 -0.32
C -1.61 -0.63 0.48
C -3.05 -0.59 0.85
N -3.65 -1.48 1.53
O -2.75 -2.51 1.87
H 2.25 2.39 -0.52
H 3.90 1.79 -0.68
H 3.00 1.49 0.81
H 3.08 -0.55 -0.63
H 0.79 -1.17 -0.55
H 1.02 -0.06 0.78
H -0.82 2.05 -1.95
H 2.32 0.33 -1.94
H -1.40 -1.55 -0.06
H -1.00 -0.63 1.39
H -3.65 0.25 0.54
H -3.31 -3.11 2.37

Changing bonds at start, saddle and product (Å; atoms numbered as listed): C2–C4 1.49, 2.46, 2.54; N5–H18 1.01, 1.04, 2.60; C2–H18 2.89, 2.06, 1.09